Computed reactions, easiest found (gas phase, electronic energies; products apart; closed-shell steps only)

Start: CC1=NCC2(CC1)CC2
* C=C1CCC2(CC2)CN1, barrier 274 ± 3 kJ/mol   energy change 25 ± 3 kJ/mol
* C/C=C1/CCC(C)=NC1, barrier 304 ± 9 kJ/mol   energy change -27 ± 3 kJ/mol
* CCC1=CCC(C)=NC1, barrier 316 ± 9 kJ/mol   energy change -38 ± 3 kJ/mol
* CCC1=CN=C(C)CC1, barrier 321 ± 9 kJ/mol   energy change -43 ± 3 kJ/mol
* C=C=NCC1(CC)CC1, barrier 449 ± 3 kJ/mol   energy change 129 ± 3 kJ/mol
Start: CN(N)C1CCN1
* C=CN(C)N.C=N, barrier 215 ± 2 kJ/mol   energy change 56 ± 2 kJ/mol
* C=C.CN(N)C=N, barrier 235 ± 9 kJ/mol   energy change 24 ± 2 kJ/mol